Easiest reactions found, calculated (gas phase, electronic energies; reactants and products apart; closed-shell steps only)

reaction, reaction energy, barrier (kJ/mol)
CF.CNC -> CN(C)C.F | -41 ± 1 | 244 ± 2
CF.CNC -> C.C=[NH+][CH2-].F | 134 ± 2 | 324 ± 2
CF.CNC -> C.C=NC.F | 3 ± 1 | 327 ± 2
CF.CNC -> C.F.[CH]NC | 153 ± 2 | 348 ± 2
C=P.FCCc1ccccc1 -> FCCC1=C[C@@H]2C=C[C@H]1CP2 | -32 ± 3 | 78 ± 3
C=P.FCCc1ccccc1 -> FCC[C@]12C=C[C@H](C=C1)PC2 | -24 ± 3 | 79 ± 3
C=P.FCCc1ccccc1 -> FPCCCc1ccccc1 | -202 ± 3 | 228 ± 3
C=P.FCCc1ccccc1 -> CPC(CF)c1ccccc1 | -120 ± 3 | 302 ± 3
C=P.FCCc1ccccc1 -> C=PCCc1ccccc1.F | -60 ± 3 | 318 ± 9
O=[N+]([O-])CF.S -> [O-][N+](O)(S)CF | 84 ± 2 | 179 ± 2
O=[N+]([O-])CF.S -> S.[O-]/[N+](O)=C/F | 76 ± 2 | 180 ± 2